Isomers by computed energy, eV (gas phase, no zero-point energy; best shapes found; machine-learned potential)

isomer,energy
O=C1C=CCC1CO,0.00
O=C1C[C@H]2C[C@@H]1CO2,0.11 ± 0.02
O=C1CC=CC1CO,0.20 ± 0.02
O=C1[C@@H]2CC[C@H]1OC2,0.46 ± 0.02
O=CCC1CC=CO1,0.69 ± 0.02
O=C=CC1CCCO1,0.82 ± 0.02
C=C(O)C1C=COC1,0.97 ± 0.02
O[C@@]12C[C@H]3C[C@@H]1[C@@H]2O3,1.04 ± 0.02
O[C@]12C[C@@H]3OC[C@H]1[C@@H]32,1.78 ± 0.02
OC1=C2COC(C1)C2,2.67 ± 0.02

isomer,energy
C#CCC(=O)C(=O)CO,0.00
C=CC1O/C(=C\O)C1=O,0.00
C=C=COC1COC1=O,0.45 ± 0.02
C=C=COC(=C=O)CO,1.46 ± 0.02

isomer,energy
N#CC(N)=S,0.00
NC#CN=S,2.91 ± 0.09
N[C]C1=NS1,3.30 ± 0.09

isomer,energy
CC(N)(N=O)NN,0.00
CC(N)(N[O-])[NH+]=N,1.07 ± 0.09
CC([NH3+])(N=O)[N-]N,1.71 ± 0.02